Loss of dimethylamine: 4 computed examples (electronic energies, gas phase; closed-shell steps only; ±0.02 eV)

barrier in eV
CN(C)C(C)(C)NO → C=C(C)NO.CNC: 3.08
CN(C)C(C)(O)P1CC1 → CC(=O)P1CC1.CNC: 1.45
CN(C)C(C)(C)NO → CC(C)=NO.CNC: 2.16
C=CC(C)(O)N(C)C → C=CC(C)=O.CNC: 1.54